Calculated start, saddle point and product (gas phase, no zero-point energy; ±0.6 kcal/mol)

COC(=O)C=N.[Br-] → CBr.N=CC(=O)[O-] (substitution at carbon)

Start (Å)
C -0.55 0.14 1.84
N 0.57 -0.24 2.31
C -0.89 0.25 0.39
O -2.01 0.10 -0.04
O 0.18 0.51 -0.34
C 0.10 0.31 -1.75
H -1.38 0.35 2.51
H 1.24 -0.45 1.55
H 1.09 -0.02 -2.04
H -0.19 1.25 -2.23
H -0.64 -0.45 -1.97
Br 2.70 -1.68 -0.24

Saddle point (Å), 60.0 kcal/mol above the start
C -0.70 0.31 2.04
N 0.35 0.33 2.76
C -0.72 0.24 0.52
O -1.81 0.09 -0.03
O 0.44 0.34 -0.01
C 0.33 -0.08 -2.05
H -1.68 0.34 2.52
H 1.14 0.29 2.11
H 1.00 -0.39 -2.83
H 0.14 0.97 -1.99
H -0.53 -0.71 -1.86
Br 2.24 -1.65 -1.20

Product (Å), +7.0 kcal/mol from the start
C -1.03 1.29 1.80
N -0.35 1.92 2.66
C -0.44 0.68 0.53
O -1.25 0.09 -0.22
O 0.80 0.85 0.38
C 0.66 -1.45 -1.79
H -2.10 1.15 1.95
H 0.61 1.91 2.29
H 0.08 -0.96 -2.56
H 1.16 -0.73 -1.14
H 0.05 -2.13 -1.21
Br 2.02 -2.53 -2.70

Changing bonds at start, saddle and product (Å; atoms numbered as listed): O5–C6 1.43, 2.09, 3.16; C6–Br12 3.60, 2.61, 1.97


N=C[N+](=O)[O-].[Br-] → N=CBr.O=N[O-] (substitution at carbon)

Start (Å)
C -0.37 0.53 -0.26
N 0.06 1.65 0.11
N -0.26 -0.67 0.64
O -1.05 -1.57 0.44
O 0.53 -0.61 1.57
H -0.94 0.29 -1.14
H 0.58 1.52 0.98
Br 1.36 -1.02 -2.18

Saddle point (Å), 23.4 kcal/mol above the start
C 0.05 -0.44 0.63
N -0.92 -1.24 0.59
N 0.41 0.55 -1.13
O -0.51 0.91 -1.87
O 1.59 0.63 -1.50
H 1.09 -0.73 0.62
H -1.82 -0.79 0.72
Br -0.07 1.27 1.75

Product (Å), +14.8 kcal/mol from the start
C -0.97 -0.04 0.48
N -1.69 -1.04 0.71
N 2.00 0.00 -0.97
O 0.99 0.42 -1.63
O 3.09 0.03 -1.56
H -0.23 0.10 -0.33
H -2.30 -0.92 1.52
Br -1.09 1.59 1.59

Changing bonds at start, saddle and product (Å; atoms numbered as listed): C1–N3 1.50, 2.06, 3.31; C1–Br8 3.01, 2.05, 1.97